Lowest calculated barriers found (gas phase, no zero-point energy; products apart; machine-learned potential)

reaction, barrier, reaction energy (kcal/mol)
C#COC(=O)/C=C/C >> CC(C=C=O)C=C=O  31.2 ± 0.3  -19.0 ± 0.3
C#COC(=O)/C=C/C >> C=C=O.CC=C=C=O  46.3 ± 0.3  +14.9 ± 0.3
C#COC(=O)/C=C/C >> C#COC(=O)C1CC1  70.0 ± 2.0  +7.0 ± 0.3